Isomers, calculated energies in kJ/mol (gas phase, electronic energies; best shapes found; from a machine-learned potential)

| isomer | energy |
|---|---|
| CCC1=CC(CF)CCO1 | 0 |
| CC/C=C/C(CF)CC=O | 40 ± 3 |
| CC/C=C\C(CF)CC=O | 47 ± 3 |
| C=COC(/C=C/CF)CC | 108 ± 3 |
| C/C=[O+]\[C-](/C=C/CF)CC | 273 ± 9 |